Computed reactions and their energies (gas phase, electronic energies; products apart; closed-shell steps only; from a machine-learned potential)

product, reaction energy (kcal/mol)

CC(F)(/C=N/O)NS
CC(/C=N/O)=[NH+]/[S-].F	+17.2 ± 0.6  (loss of hydrogen fluoride)
CC(/C=N/O)=N\S.F	+5.2 ± 0.6  (loss of hydrogen fluoride)
C=C(/C=N/O)NS.F	+12.2 ± 0.6  (loss of hydrogen fluoride)
C/C(F)=C\NO.N=S	+54.1 ± 2.1
CC(F)(C#N)NS.O	-26.0 ± 0.6  (loss of water)
C.O/N=C/C(F)=N\S	+17.8 ± 0.6  (loss of methane)

* * *

CC1(F)COP1Br
CC1(Br)COP1F	-11.2 ± 0.5
C=C(F)COPBr	+9.1 ± 0.5
C=C1COP1Br.F	+15.6 ± 0.5  (loss of hydrogen fluoride)
CC1=P2(Br)OC12.F	+14.6 ± 0.5  (loss of hydrogen fluoride)
C/C(F)=P/Br.C=O	+36.4 ± 0.5  (retro-[2+2] cycloaddition)
CP1OCC1(F)Br	+23.4 ± 0.5

* * *

C#CN[SiH](F)C1=C(N)NC1
C#CN[SiH](F)C(=C)C(=N)N	-18.0 ± 0.7  (ring opening)
C#C[N-][Si@H](F)[C@H]1C[NH+]=C1N	+7.3 ± 0.7  ([1,3] hydrogen shift)
C#C[N-][Si@H](F)[C@@H]1C[NH+]=C1N	+6.4 ± 0.7  ([1,3] hydrogen shift)
C#CN/[Si](F)=C(/C)C(=N)N	+8.5 ± 0.7
C#CN[SiH](F)C1=C([NH-])[NH2+]C1	+25.9 ± 0.7  ([1,3] hydrogen shift)
C=C=N[SiH](F)C1=C(N)NC1	-14.7 ± 0.7
C#CN[Si@H](F)[C@@H]1CN=C1N	-5.6 ± 0.7

* * *

CC(C)CN1CCC1=O
C=C.CC(C)CN=C=O	+16.2 ± 0.6  (retro-[2+2] cycloaddition)
C=C=O.C=NCC(C)C	+38.7 ± 0.6  (retro-[2+2] cycloaddition)
CC(C)CNCC=C=O	+21.5 ± 0.6
CC1CNCCC(=O)C1	-1.0 ± 0.6

* * *

C[C@H]1[C@H](CON)C[C@@H]1C
C[C@H]1[C@H](C[NH2+][O-])C[C@@H]1C	+14.7 ± 0.6  ([1,2] shift of a group)
C/C(=C\CON)C(C)C	-1.5 ± 0.6

* * *

NC1(F)NP1Cl
N/C(F)=[NH+]\[P-]Cl	+9.3 ± 0.4  (ring opening)
N/C(F)=[NH+]/[P-]Cl	+20.0 ± 0.4  (ring opening)
F.NC1=NP1Cl	+3.2 ± 0.4  (loss of hydrogen fluoride)
Cl.NC1(F)N=P1	+42.1 ± 0.4  (loss of hydrogen chloride)